Calculated reactions, lowest barriers found (electronic energies, gas phase; products apart; ±0.03 eV)

reaction, barrier, reaction energy (eV)
C#CNC(F)/C=C(/C)S -> C#CN/C=C\C(C)=S.F | 1.08 | 0.02
C#CNC(F)/C=C(/C)S -> C[C@]1(S)[C@H]2[C@H](F)N[C][C@H]21 | 1.40 | 0.06
C#CNC(F)/C=C(/C)S -> C#C/N=C/C=C(/C)S.F | 1.95 | 0.27
C#CNC(F)/C=C(/C)S -> C#CNC=C=C(C)S.F | 2.51 | 1.26
C#CNC(F)/C=C(/C)S -> C=C=N.CC(S)=C=CF | 2.77 | 1.09
C#CNC(F)/C=C(/C)S -> C=C=NC(F)/C=C(/C)S | 3.43 | -0.55
C[C@H](NN)N(C)[C@H](N)O -> CC(NN)N(C)C=N.O | 1.60 | 0.14
C[C@H](NN)N(C)[C@H](N)O -> CC(NN)N(C)C=O.N | 1.90 | -0.26
B[C@H](C1=CC1)P1O[C@H]1N -> [NH2+]=COP1[BH2-]C1C1=CC1 | 0.54 | 0.24
B[C@H](C1=CC1)P1O[C@H]1N -> BC(C1=CC1)P(O)C=N | 2.54 | -0.55
O=C1C=NC1CS -> O=C=C/N=C/CS | 1.37 | -0.06
O=C1C=NC1CS -> O=C1C=[NH+]C1C[S-] | 1.44 | 1.31
O=C1C=NC1CS -> O[C@]12C=N[C@H]1CS2 | 2.14 | 0.35
O=C1C=NC1CS -> C=S.O=C1C=NC1 | 2.18 | 1.27
O=C1C=NC1CS -> C=NC1CSC1=O | 2.52 | -0.69